Loss of carbon monoxide, calculated barrier and reaction energy (gas phase, electronic energies; products apart; closed-shell steps only)

barrier, reaction energy in kcal/mol
O=COCOC(F)(F)F>>OCOC(F)(F)F.[C-]#[O+]  63.9 ± 0.6  6.3 ± 0.6
O=COCO>>OCO.[C-]#[O+]  71.3 ± 0.2  11.5 ± 0.2
COCOC=O>>COCO.[C-]#[O+]  68.9 ± 0.3  8.7 ± 0.3
O=COCC1CCC1>>OCC1CCC1.[C-]#[O+]  71.4 ± 0.3  13.2 ± 0.3
N#CC1(C(=O)Br)N2CN21>>N#CC1=NCN1Br.[C-]#[O+]  36.3 ± 0.7  -11.8 ± 0.6
O=COCC(F)(F)F>>OCC(F)(F)F.[C-]#[O+]  66.9 ± 0.6  9.5 ± 0.6